Calculated reaction path (gas phase, electronic energies; machine-learned potential, ±0.03 eV)

CCOCN(C)C(=O)Cl → CC(Cl)OCN(C)C=O

19
reactant, positions in Å
C -1.62 2.28 -0.23
C -0.54 1.30 -0.63
O 0.27 1.05 0.51
C 1.28 0.12 0.28
N 0.78 -1.24 0.19
C 0.21 -1.77 1.42
C 0.65 -1.99 -0.93
O 0.15 -3.07 -1.01
Cl 1.33 -1.24 -2.40
H -1.18 3.20 0.14
H -2.24 1.85 0.56
H -2.25 2.50 -1.09
H -0.98 0.36 -0.99
H 0.08 1.70 -1.43
H 1.94 0.17 1.15
H 1.84 0.35 -0.62
H -0.10 -2.79 1.25
H 0.97 -1.74 2.20
H -0.64 -1.17 1.73

19
transition state, 2.74 eV above the reactant
C -1.73 1.95 -0.62
C -0.38 1.36 -0.58
O 0.17 1.21 0.58
C 1.31 0.23 0.53
N 0.75 -1.05 0.39
C 0.56 -1.90 1.56
C -0.15 -1.22 -0.65
O -0.78 -2.20 -0.89
Cl 1.38 -0.49 -2.52
H -1.62 3.04 -0.61
H -2.32 1.65 0.24
H -2.23 1.67 -1.55
H -0.55 -0.18 -1.02
H 0.27 1.31 -1.46
H 1.81 0.34 1.48
H 1.91 0.50 -0.33
H 0.32 -2.90 1.21
H 1.49 -1.93 2.12
H -0.25 -1.54 2.20

19
product, 0.02 eV relative to the reactant
C -1.18 2.71 -0.21
C 0.03 1.86 -0.47
O -0.28 0.54 -0.21
C 0.84 -0.34 -0.26
N 0.44 -1.63 0.18
C 0.16 -1.82 1.59
C 0.04 -2.56 -0.73
O -0.45 -3.63 -0.46
Cl 0.56 2.07 -2.20
H -0.97 3.75 -0.45
H -1.46 2.62 0.84
H -2.00 2.36 -0.83
H 0.24 -2.24 -1.76
H 0.90 2.18 0.11
H 1.63 0.05 0.39
H 1.21 -0.41 -1.28
H -0.03 -2.88 1.75
H 1.02 -1.51 2.18
H -0.72 -1.25 1.90

Bond lengths, start to saddle to product (Å; atoms in order): C2–H13 1.09, 1.61, 4.30; C7–Cl9 1.79, 2.52, 4.89; C2–Cl9 3.62, 3.21, 1.82; C7–H13 2.86, 1.17, 1.10